Computed reactions, easiest found (electronic energies, gas phase; products apart; machine-learned potential, ±0.6 kcal/mol)

product, barrier, reaction energy (kcal/mol)

**CNC(=O)C(C)CO**
C/C=C(/O)NC.C=O	46	48  (loss of formaldehyde)
C/N=C(/O)C(C)CO	48	17  ([1,3] hydrogen shift)
CN[C@@]1(O)OC[C@@H]1C	51	27
CC1COC1=O.CN	55	28  (loss of methylamine)
C=C(C)C(=O)NC.O	70	12  (loss of water)
CN[C@@]1(O)C[C@H]1CO	78	40
CCCO.CN=C=O	88	21
C=O.CCC(=O)NC	97	21  (loss of formaldehyde)